Isomers, calculated energies in kcal/mol (gas phase, electronic energies; best shapes found; from a machine-learned potential, ±0.7 kcal/mol)

isomer,energy
C=C(C)CSCc1ccc(F)cc1,0.0
C[C@]12CSCC3=C[C@H]1C(F)=C[C@@H]3C2,28.7
C=C(C)CSCC1=CCC(F)=C=C1,74.5

---

isomer,energy
C=C1OC(=N)[C@H](O)[C@@H]1N,0.0
C=C(O)C(N)C(=O)C=N,7.8
C=C(O)[C@H]1NC(=N)[C@H]1O,16.5
C=C(O)C(N)C(O)=C=N,31.4
N=C1C[C@]2(O)[C@@H](N)[C@]12O,32.1

---

isomer,energy
OB(O)C1C=C1c1ccc(Cl)cc1,0.0
OB(O)C1=CC/1=C1\C=CC(Cl)=CC1,33.0
OB(O)C1C=C(Cl)C=CC1=C1C=C1,36.5

---

isomer,energy
CC(C=O)N(C)C,0.0
CCN(C)CC=O,0.5
C[C@H]1[C@H](O)CN1C,7.5